Calculated reactions, lowest barriers found (gas phase, electronic energies; products apart; closed-shell steps only)

{
 "reactant": "CCC(N)(CC)O[SiH3]",
 "reactions_kcal_mol": [
  {
   "product": "CCC(=O)CC.N[SiH3]",
   "reaction_energy": 17.4,
   "barrier": 35.7,
   "error": 0.6
  },
  {
   "product": "CCC(=N)CC.O[SiH3]",
   "reaction_energy": 13.0,
   "barrier": 39.6,
   "error": 0.6
  },
  {
   "product": "C/C=C(\\N)CC.O[SiH3]",
   "reaction_energy": 16.4,
   "barrier": 41.2,
   "error": 0.6
  },
  {
   "product": "CCC1(N)CC[SiH2]O1.[H][H]",
   "reaction_energy": 12.3,
   "barrier": 72.0,
   "error": 0.6,
   "type": "loss of hydrogen"
  },
  {
   "product": "C/C=C(\\CC)O[SiH3].N",
   "reaction_energy": 19.2,
   "barrier": 81.3,
   "error": 0.6,
   "type": "loss of ammonia"
  },
  {
   "product": "CC.CCC(=N)O[SiH3]",
   "reaction_energy": 9.5,
   "barrier": 94.9,
   "error": 0.6,
   "type": "loss of ethane"
  }
 ]
}

* * *

{
 "reactant": "CC1=CO[SiH2]C(N)=N1",
 "reactions_kcal_mol": [
  {
   "product": "CC1=CO[SiH2]C(=N)N1",
   "reaction_energy": 1.2,
   "barrier": 43.5,
   "error": 0.6,
   "type": "[1,3] hydrogen shift"
  },
  {
   "product": "CC1=NC(N)=[SiH]OC1",
   "reaction_energy": 30.5,
   "barrier": 49.9,
   "error": 0.6,
   "type": "[1,5] hydrogen shift"
  },
  {
   "product": "CC1C=[O+][SiH-]C(N)=N1",
   "reaction_energy": 41.8,
   "barrier": 49.9,
   "error": 0.8,
   "type": "hydrogen shift"
  },
  {
   "product": "CC1=N[C@@H](N)[Si@H]2O[C@@H]12",
   "reaction_energy": 35.1,
   "barrier": 68.6,
   "error": 0.6
  },
  {
   "product": "CC1=NC(=N)[SiH2]OC1",
   "reaction_energy": 7.3,
   "barrier": 73.3,
   "error": 0.6,
   "type": "[1,5] hydrogen shift"
  },
  {
   "product": "CC1=CO[SiH]=C(N)N1",
   "reaction_energy": 26.4,
   "barrier": 81.5,
   "error": 0.6,
   "type": "[1,3] hydrogen shift"
  }
 ]
}

* * *

{
 "reactant": "CC(C)=C(C)[C@@H](C)[C@@H](C)N",
 "reactions_kcal_mol": [
  {
   "product": "C=CC(C)C(C)=C(C)C.N",
   "reaction_energy": 16.5,
   "barrier": 78.1,
   "error": 0.7,
   "type": "loss of ammonia"
  },
  {
   "product": "C[C@@H]1[C@@H](C)C(C)(C)N[C@@H]1C",
   "reaction_energy": -13.8,
   "barrier": 79.1,
   "error": 0.7
  },
  {
   "product": "C.CC(C)=C(C)C(C)C=N",
   "reaction_energy": 14.9,
   "barrier": 87.2,
   "error": 2.1,
   "type": "loss of methane"
  },
  {
   "product": "C.C=C(C)/C(C)=C\\C(C)N",
   "reaction_energy": 17.8,
   "barrier": 93.8,
   "error": 0.7,
   "type": "loss of methane"
  },
  {
   "product": "CC=N.CCC(C)=C(C)C",
   "reaction_energy": 17.5,
   "barrier": 99.3,
   "error": 0.7
  },
  {
   "product": "C.CC(C)=C(C)/C(C)=C/N",
   "reaction_energy": 14.0,
   "barrier": 105.4,
   "error": 0.7,
   "type": "loss of methane"
  }
 ]
}

* * *

{
 "reactant": "C=NOCN",
 "reactions_kcal_mol": [
  {
   "product": "C=N.C=[NH+][O-]",
   "reaction_energy": 31.9,
   "barrier": 37.4,
   "error": 0.4
  },
  {
   "product": "C=N.C=NO",
   "reaction_energy": 20.9,
   "barrier": 55.3,
   "error": 0.4
  },
  {
   "product": "C=N.CN=O",
   "reaction_energy": 33.8,
   "barrier": 55.9,
   "error": 0.5
  },
  {
   "product": "C=[N+]([O-])CN",
   "reaction_energy": 5.5,
   "barrier": 58.7,
   "error": 0.3,
   "type": "[1,2] shift of a group"
  }
 ]
}

* * *

{
 "reactant": "COC(C)(O)N[SiH2]C",
 "reactions_kcal_mol": [
  {
   "product": "CO.C[SiH2]NC(C)=O",
   "reaction_energy": -2.2,
   "barrier": 37.2,
   "error": 0.6,
   "type": "loss of methanol"
  },
  {
   "product": "COC(C)=O.C[SiH2]N",
   "reaction_energy": -2.9,
   "barrier": 42.5,
   "error": 0.6
  },
  {
   "product": "CO.C[SiH2]/N=C(\\C)O",
   "reaction_energy": 11.1,
   "barrier": 49.1,
   "error": 0.6,
   "type": "loss of methanol"
  },
  {
   "product": "CO/C(C)=N\\[SiH2]C.O",
   "reaction_energy": 11.5,
   "barrier": 52.6,
   "error": 0.6,
   "type": "loss of water"
  },
  {
   "product": "CO/C(C)=N/[SiH2]C.O",
   "reaction_energy": 7.6,
   "barrier": 52.8,
   "error": 0.6,
   "type": "loss of water"
  },
  {
   "product": "C=C(N[SiH2]C)OC.O",
   "reaction_energy": 17.5,
   "barrier": 53.2,
   "error": 0.6,
   "type": "loss of water"
  }
 ]
}

* * *

{
 "reactant": "C=C(OCC)POC",
 "reactions_kcal_mol": [
  {
   "product": "CCO/C(C)=P\\OC",
   "reaction_energy": -2.7,
   "barrier": 47.7,
   "error": 0.6,
   "type": "[1,3] hydrogen shift"
  },
  {
   "product": "C=C.COPC(C)=O",
   "reaction_energy": 8.1,
   "barrier": 50.1,
   "error": 0.6,
   "type": "loss of ethylene"
  },
  {
   "product": "C=O.CCOC(C)=P",
   "reaction_energy": 20.2,
   "barrier": 52.8,
   "error": 0.6,
   "type": "loss of formaldehyde"
  },
  {
   "product": "C=C=POC.CCO",
   "reaction_energy": 24.0,
   "barrier": 63.8,
   "error": 0.6,
   "type": "loss of ethanol"
  },
  {
   "product": "C#CPOC.CCO",
   "reaction_energy": 29.6,
   "barrier": 80.5,
   "error": 0.6,
   "type": "loss of ethanol"
  }
 ]
}